Computed activation energies (electronic energies, gas phase; from a machine-learned potential)

# C#C[C@@H]1C(=C)C[C@@H]1C

| product | barrier (kJ/mol) | kind |
|---|---|---|
| C=C=CC(=C)CC=C | 181 ± 1 |  |
| C#CCC(C)C=C=C | 234 ± 1 |  |

# CCCC1=CNO1

| product | barrier (kJ/mol) | kind |
|---|---|---|
| CCCC(=O)C=N | 78 ± 2 | ring opening |
| CCCC1[C]NO1 | 248 ± 2 | [1,2] hydrogen shift |
| C=C.C=C1CNO1 | 253 ± 2 | loss of ethylene |

# O=C1ON2CNN12

| product | barrier (kJ/mol) | kind |
|---|---|---|
| C1N=NN1.O=C=O | 78 ± 2 | retro-[2+2] cycloaddition |
| C=[NH+]N1[N-]OC1=O | 150 ± 9 | ring opening |

# C/N=C(\C)NSC

| product | barrier (kJ/mol) | kind |
|---|---|---|
| C=S.CNC(C)=N | 150 ± 2 |  |
| CN/C(C)=N/SC | 166 ± 2 | [1,3] hydrogen shift |
| CSN(C)C(C)=N | 195 ± 2 | [1,3] shift of a group |
| C/N=C(\C)N.C=S | 276 ± 2 |  |
| C.CN=C=NSC | 381 ± 2 | loss of methane |

# CC1=C=CC(N)CN1

| product | barrier (kJ/mol) | kind |
|---|---|---|
| C=N.CC#C/C=C\N | 152 ± 3 | retro-[4+2] cycloaddition |
| C#CC(C)NCC=N | 234 ± 3 |  |
| CC1=NCC(N)C=C1 | 328 ± 2 | [1,3] hydrogen shift |

# NC1(F)CCCN1

| product | barrier (kJ/mol) | kind |
|---|---|---|
| F.N=C1CCCN1 | 95 ± 2 | loss of hydrogen fluoride |
| N[C@@H]1NCC[C@@H]1F | 314 ± 2 |  |